[1,3] shift of a group: 5 computed examples (electronic energies, gas phase; closed-shell steps only; machine-learned potential)

barrier, reaction energy in kcal/mol
- NC(CBr)N([SiH3])C(=O)CF → NC(CBr)/N=C(\CF)O[SiH3]: 14 ± 1, 3 ± 1
- CNCC(=C=O)C(C)OC → CNC/C(=C\OC)C(C)=O: 67 ± 1, -10 ± 1
- O=C1[SiH2]OC2=C(Br)SC12Cl → O=C1[SiH2]OC2=C(Cl)SC12Br: 47 ± 1, -2 ± 1
- C=C(C#CCBr)CF → C=C=C(Br)C(=C)CF: 53 ± 2, 0 ± 1
- O=CC1(F)CC1 → FC1=COCC1: 54 ± 2, -1 ± 1